Calculated reactions and barriers (gas phase, electronic energies; products apart; closed-shell steps only; machine-learned potential, ±0.8 kcal/mol)

CO[C:1](CCO)([O:2]C)[CH2:3]CN>>CO/[C:1](CCO)=[CH:3]/CN.C[OH:2]
broken C1–O2, C3–H4; formed O2–H4
barrier 64 kcal/mol, reaction energy 17 kcal/mol

CO[C:1](CCN)([O:2]C)[CH2:3]CO>>CO/[C:1](CCN)=[CH:3]/CO.C[OH:2]
broken C1–O2, C3–H4; formed O2–H4
barrier 73 kcal/mol, reaction energy 23 kcal/mol

COC(CCN)(OC)[CH2:1][CH2:2][OH:3]>>COC(CCN)(OC)[CH:1]=[CH2:2].[OH2:3]
broken C1–H4, C2–O3; formed O3–H4
barrier 74 kcal/mol, reaction energy 13 kcal/mol

COC(CCN)(OC)[CH2:1][CH2:2][OH:3]>>COC(CCN)(OC)[CH3:1].[CH2:2]=[O:3]
broken C1–C2, O3–H4; formed C1–H4
barrier 96 kcal/mol, reaction energy 16 kcal/mol

COC(CCO)(OC)[CH2:1][CH2:2][NH2:3]>>COC(CCO)(OC)[CH3:1].[CH2:2]=[NH:3]
broken C1–C2, N3–H4; formed C1–H4
barrier 105 kcal/mol, reaction energy 19 kcal/mol

CO[C:1](OC)([CH3:2])[O:3]c1cccc[cH:4]1>>C1=CC(=[O:3])[CH2:4]C=C1.CO[C:1](OC)=[CH2:2]
broken C1–O3, C2–H5; formed C4–H5
barrier 54 kcal/mol, reaction energy 41 kcal/mol

CO[C:1](C)([O:2][CH3:3])[O:4]c1cccc[cH:5]1>>C1=CC(=[O:4])[CH:5]([CH3:3])C=C1.CO[C:1](C)=[O:2]
broken C1–O4, O2–C3; formed C3–C5
barrier 70 kcal/mol, reaction energy 1 kcal/mol

C[C:1](Oc1ccccc1)([O:2]C)[O:3][CH3:4]>>C[C:1](Oc1ccccc1)=[O:3].C[O:2][CH3:4]
broken C1–O2, O3–C4; formed O2–C4
barrier 74 kcal/mol, reaction energy 0 kcal/mol

CO[C:1](Oc1ccccc1)([O:2]C)[CH3:3]>>CO[C:1](Oc1ccccc1)=[CH2:3].C[OH:2]
broken C1–O2, C3–H4; formed O2–H4
barrier 74 kcal/mol, reaction energy 26 kcal/mol